Addition, calculated (gas phase, electronic energies; relative to separate molecules; closed-shell steps only; from a machine-learned potential)

reaction energy in kJ/mol
C=CC1COC1.C=CP(C)NC | C=CP(C)N(C)CCC1COC1 | -79 ± 4
CC(C)=C1BC1.CSC(=O)C#N | CSC(=O)C(=N)C(C)(C)C1=CB1 | -144 ± 4
C=C1CN1.C=NC1(O)CN1 | C=N[C@@]1(O)CN1[C@]1(C)CN1 | -129 ± 3
NCC1CO1.O/N=c1/ccnns1 | O/N=C1\S[N-]N=C[C@@H]1[NH2+]C[C@H]1CO1 | 95 ± 4
ClC1=CC=C=C1.N/C(F)=C1\CN1 | N[C@@](F)(C1=NC1)[C@H]1C=CC=C1Cl | -430 ± 9
C=C(O)CCC.C[C@@H]1[C@@H](O)[C@@H]1Cl | CCC[C@@H](O)CO[C@@H]1[C@@H](C)[C@H]1Cl | -47 ± 4
C=COCCl.NC(=O)[SiH2]O | NC(=O)[SiH2]OCCOCCl | -45 ± 3
C#C/C(Cl)=C/C.C/C(Cl)=C(/C)Cl | C#C[C@@](Cl)(CC)[C@](C)(Cl)C(=C)Cl | -53 ± 4
COC(P)OC.NC#CC(=O)S | COC(OC)POC(S)=C=CN | -64 ± 4
C=C1CC(=S)O1.CN1OC(=S)P1#[N+][O-] | C=C1CC([S-])([N+](=O)P2C(=S)ON2C)O1 | -34 ± 4
CP(C)C=C=O.O=C1OC1(S)Cl | CP(C)/C=C(\O)SC1(Cl)OC1=O | -57 ± 4
C=C(O)C(=O)Br.CCBr | C=C(O)[C@@](O)(Br)[C@H](C)Br | -23 ± 3
CC/C=N/C=O.S=COCCl | CCC(/N=C\O)C(=S)OCCl | -74 ± 3